Isomers, calculated energies in kcal/mol (gas phase, electronic energies; best shapes found; from a machine-learned potential, ±0.6 kcal/mol)

| isomer | energy |
|---|---|
| N=N/C(Cl)=N/Cl | 0.0 |
| ClC1=NNN1Cl | 23.1 |
| ClC1=[N+](Cl)[N-]N1 | 45.8 |

| isomer | energy |
|---|---|
| C=C1C=CNC(C)O1 | 0.0 |
| C/C=N/C=C\C(C)=O | 1.6 |
| C=C(O)/C=C\N=C\C | 5.8 |
| C=C(O)/C=C\N=C/C | 8.5 |
| C=COC(=C)CC=N | 23.6 |
| C#C/C=C\NC(C)O | 27.1 |